Isomers by computed energy, kcal/mol (gas phase, electronic energies; best shapes found; from a machine-learned potential)

| isomer | energy |
|---|---|
| N#CC[SiH2]Br | 0.0 |
| N#CC([SiH3])Br | 41.5 ± 0.4 |
| [SiH3]N=C=CBr | 53.0 ± 0.4 |
| [SiH3]C=C=NBr | 77.3 ± 0.4 |

| isomer | energy |
|---|---|
| O/N=C1/C=CC1Cl | 0.0 |
| C=C/C(=C/Cl)N=O | 8.6 ± 2.1 |
| O=NC1=CCC1Cl | 14.4 ± 2.1 |
| O=N[C@@]1(Cl)[C@H]2C[C@H]21 | 33.4 ± 2.1 |
| Cl[C@H]1C[C@H]2ON=C12 | 34.6 ± 2.1 |